Calculated barriers (electronic energies, gas phase; from a machine-learned potential, ±2 kJ/mol)

From N#CSC1CNC=N1

| product | barrier (kJ/mol) | kind |
|---|---|---|
| S=C=NC1N=CCN1 | 76 | [3,3] sigmatropic shift |
| N#CS.c1c[nH]cn1 | 153 |  |